Computed reactions and their energies (gas phase, no zero-point energy; products apart)

From CC1OC=C1O

| product | reaction energy (kcal/mol) |
|---|---|
| C/C=C(\O)C=O | -37 ± 1 |
| CC1OCC1=O | -19 ± 1 |
| CC1=[O+][CH-]C1O | +46 ± 2 |
| C#CO.CC=O | +20 ± 1 |
| CCOC=C=O | -5 ± 1 |